Substituent effects on [R]c1ccc[nH]1 with methaniminium (addition), calculated (gas phase, electronic energies; relative to the pair in contact; lowest routes found; ±2 kJ/mol)

R = mercapto: C=[NH2+].Sc1ccc[nH]1 → NCC1(S)C=CC=[NH+]1

barrier, reaction energy (kJ/mol)
- chloromethyl  39  -15
- tert-butyl  12  -38
- bromo  11  -34
- mercapto  8  -31
- H  4  -41